Calculated reactions, lowest barriers found (gas phase, electronic energies; relative to separate molecules; products apart, ions in contact; closed-shell steps only)

C=NC(Br)(CC)CC
  Br.C=N/C(=C\C)CC   activation energy 31 ± 1 kcal/mol, ΔE +22 ± 1 kcal/mol
  C=C.CC/C(Br)=N/C   activation energy 54 ± 1 kcal/mol, ΔE +22 ± 1 kcal/mol
  C=NC(C)(CC)CBr   activation energy 61 ± 1 kcal/mol, ΔE +5 ± 1 kcal/mol


OC1BNCCC1
  OC1[BH2-][NH+]=CCC1   activation energy 56 ± 1 kcal/mol, ΔE +24 ± 1 kcal/mol
  BNCC/C=C/O   activation energy 57 ± 1 kcal/mol, ΔE +22 ± 1 kcal/mol
  C1CNB2OC2C1.[H][H]   activation energy 59 ± 1 kcal/mol, ΔE +38 ± 1 kcal/mol
  B1C=CCCN1.O   activation energy 65 ± 1 kcal/mol, ΔE +7 ± 1 kcal/mol
  CCCNBC=O   activation energy 90 ± 1 kcal/mol, ΔE +13 ± 1 kcal/mol
  B=NCCCCO   activation energy 91 ± 1 kcal/mol, ΔE +25 ± 1 kcal/mol
  B1=CCCCN1.O   activation energy 99 ± 1 kcal/mol, ΔE +58 ± 1 kcal/mol
  C=CCC(O)BN   activation energy 100 ± 1 kcal/mol, ΔE +10 ± 1 kcal/mol
  C=NBC(O)CC   activation energy 116 ± 1 kcal/mol, ΔE +27 ± 1 kcal/mol


COCC(C=O)OC
  C=O.COC/C=C\O   activation energy 60 ± 1 kcal/mol, ΔE +13 ± 1 kcal/mol
  C=C(C=O)OC.CO   activation energy 62 ± 1 kcal/mol, ΔE +9 ± 1 kcal/mol
  COC/C(=C\O)OC   activation energy 72 ± 1 kcal/mol, ΔE +5 ± 1 kcal/mol
  COC[C@@H]1OC[C@@H]1O   activation energy 72 ± 2 kcal/mol, ΔE +9 ± 1 kcal/mol
  C=O.CO/C=C\OC   activation energy 74 ± 1 kcal/mol, ΔE +30 ± 1 kcal/mol
  C=O.COCC1CO1   activation energy 81 ± 1 kcal/mol, ΔE +31 ± 1 kcal/mol


CNC(C)C/C(C)=C/N
  CN[C@@H](C)C[C@H](C)C=N   activation energy 72 ± 1 kcal/mol, ΔE -1 ± 1 kcal/mol
  C[C@@H]1C[C@@](C)(CN)N1C   activation energy 73 ± 1 kcal/mol, ΔE +7 ± 1 kcal/mol
  C.C/N=C/C/C(C)=C/N   activation energy 84 ± 2 kcal/mol, ΔE +13 ± 1 kcal/mol


C[C@@](N)(F)[C@@](O)(Cl)C#N
  CC(N)(F)C(=O)C#N.Cl   activation energy 46 ± 1 kcal/mol, ΔE +11 ± 1 kcal/mol


C/N=C(/CN)C1=CCC1
  C=NC(CN)=C1CCC1   activation energy 35 ± 1 kcal/mol, ΔE 0 ± 1 kcal/mol
  CNC1(C2=CCC2)CN1   activation energy 55 ± 2 kcal/mol, ΔE +17 ± 1 kcal/mol
  C=N.CN=C=C1CCC1   activation energy 61 ± 1 kcal/mol, ΔE +33 ± 1 kcal/mol
  C=NC(=C=CCC)CN   activation energy 72 ± 1 kcal/mol, ΔE +7 ± 1 kcal/mol


C[C@@]12OC[C@@H](PO1)[C@H]2F
  C=C1OC[C@@H](PO)[C@H]1F   activation energy 53 ± 1 kcal/mol, ΔE +10 ± 1 kcal/mol
  C[C@@H]1OC[C@@H](P=O)[C@H]1F   activation energy 58 ± 1 kcal/mol, ΔE +3 ± 1 kcal/mol
  CC1(OPF)C=CCO1   activation energy 66 ± 1 kcal/mol, ΔE -16 ± 1 kcal/mol
  C[C@]12OC[C@@H]3[C@H]1P3O2.F   activation energy 74 ± 1 kcal/mol, ΔE +16 ± 1 kcal/mol
  CC1(CF)OCC=PO1   activation energy 83 ± 2 kcal/mol, ΔE +7 ± 1 kcal/mol
  CC1=C(F)C(CO)PO1   activation energy 87 ± 1 kcal/mol, ΔE +11 ± 1 kcal/mol


NC1=CC(F)N1.O/C(S)=C(/F)Cl
  NC1=[NH+]C(F)C1.O/C([S-])=C(/F)Cl   activation energy -1 ± 1 kcal/mol, ΔE -15 ± 1 kcal/mol
  N[C@@]1([C@@](O)(S)[C@H](F)Cl)C=C(F)N1   activation energy 45 ± 1 kcal/mol, ΔE -24 ± 1 kcal/mol


CC(F)=C=C1C=NCNC1N
  CC(F)C#C/C=N\CNC=N   activation energy 51 ± 1 kcal/mol, ΔE +11 ± 1 kcal/mol
  CC(F)=C=C(C=N)/C=N\CN   activation energy 60 ± 1 kcal/mol, ΔE +18 ± 1 kcal/mol
  C/C(F)=C/C1=CN=CNC1N   activation energy 66 ± 1 kcal/mol, ΔE -32 ± 1 kcal/mol
  CC#CC1=C(N)NCN=C1.F   activation energy 69 ± 1 kcal/mol, ΔE -5 ± 1 kcal/mol
  CC#CC1=C=NCNC1N.F   activation energy 75 ± 1 kcal/mol, ΔE +44 ± 1 kcal/mol
  CC(F)=C=C/C=N\CNC=N   activation energy 78 ± 1 kcal/mol, ΔE +11 ± 1 kcal/mol
  C=NC(N)C(=C=C(C)F)C=N   activation energy 98 ± 1 kcal/mol, ΔE +15 ± 1 kcal/mol


CB(C)B(C)O.ClC1=CCNN1
  CB(O)C1CN[NH+]=C1[B-](C)(C)Cl   activation energy 20 ± 1 kcal/mol, ΔE -71 ± 1 kcal/mol


CCO/C=C(/N)F
  C=C.NC(F)C=O   activation energy 50 ± 1 kcal/mol, ΔE +5 ± 1 kcal/mol
  CCOC=C=N.F   activation energy 55 ± 1 kcal/mol, ΔE +21 ± 1 kcal/mol
  C/C=[O+]/[CH-]C(N)F   activation energy 58 ± 1 kcal/mol, ΔE +40 ± 1 kcal/mol
  CCOCC(=N)F   activation energy 60 ± 1 kcal/mol, ΔE -12 ± 1 kcal/mol
  C=C.N/C(F)=C/O   activation energy 68 ± 1 kcal/mol, ΔE +15 ± 1 kcal/mol


CN1SC[C@@](C)(CO)[C@@H]1O
  CC(CO)CSN(C)C=O   activation energy 90 ± 1 kcal/mol, ΔE -7 ± 1 kcal/mol